Calculated reactions and barriers (gas phase, electronic energies; products apart; closed-shell steps only)

F/[C:1](Cl)=N/[CH:2]1C[NH:3]1>>F[C:1]1(Cl)N=[CH:2]C[NH:3]1
broken C2–N3; formed C1–N3
activation energy 59.9 ± 2.1 kcal/mol   ΔE = -28.4 ± 0.5 kcal/mol

F/C(Cl)=[N:1]/[CH:2]1C[NH:3]1>>C1[CH:2]=[N:3]1.FC(Cl)=[NH:1]
broken N1–C2, N3–H4; formed N1–H4
activation energy 67.2 ± 0.5 kcal/mol   ΔE = 29.1 ± 0.5 kcal/mol

F/[C:1](Cl)=N/[CH:2]1N[CH2:3]1>>F[C:1]1(Cl)N=[CH:2]N[CH2:3]1
broken C2–C3; formed C1–C3
activation energy 68.2 ± 0.5 kcal/mol   ΔE = -32.3 ± 0.5 kcal/mol

F/[C:1](Cl)=N/[CH:2]1[CH2:3][NH:4]1>>F[CH:1](Cl)/N=[CH:2]\[CH:3]=[NH:4]
broken C2–N4, C3–H5; formed C1–H5
activation energy 76.9 ± 0.5 kcal/mol   ΔE = -8.0 ± 0.5 kcal/mol